[R]CC(N)=O with vinyl alcohol (addition): calculated barriers against R (electronic energies, gas phase; relative to separate molecules; lowest routes found; ±0.6 kcal/mol)

R = phenoxy: C=CO.NC(=O)COc1ccccc1 → NC(O)(CC=O)COc1ccccc1

barrier, kcal/mol
C=CO.NC(=O)CO → NC(O)(CO)CC=O: 23.4
C=CO.CC(N)=O → CC(N)(O)CC=O: 24.0
C=CO.NC(=O)CC1CO1 → N[C@](O)(CC=O)C[C@H]1CO1: 24.4
C=CO.NC(=O)C[SiH3] → NC(O)(C[SiH3])CC=O: 25.1
C=CO.NC(=O)CCC(=O)O → NC(O)(CC=O)CCC(=O)O: 27.0
C=CO.NC(=O)COc1ccccc1 → NC(O)(CC=O)COc1ccccc1: 27.2
C=CO.NCCC(N)=O → NCCC(N)(O)CC=O: 28.4